Easiest reactions found, calculated (gas phase, electronic energies; reactants and products apart; closed-shell steps only)

Start: Cn1[c-][n+](C)cc1-c1ccco1
1. C[N+]1=[C-]N2CC3(C=CCO3)C2=C1; Ea = 3.75 ± 0.04 eV, ΔE = 1.78 ± 0.04 eV
2. C=C=CC(=O)c1c[n+](C)[c-]n1C; Ea = 3.89 ± 0.04 eV, ΔE = 1.13 ± 0.04 eV
3. C/N=C\C1(c2ccco2)[C]N1C; Ea = 4.79 ± 0.09 eV, ΔE = 2.70 ± 0.04 eV  ([1,3] shift of a group)
Start: C[C@@]12N=N[C@@](F)(O1)[C@](C)(Br)N2
1. Br.Cc1nc(C)c(F)o1.N#N; Ea = 0.95 ± 0.04 eV, ΔE = -1.71 ± 0.04 eV
2. CC(=N)Br.Cc1nnc(F)o1; Ea = 1.36 ± 0.03 eV, ΔE = 0.04 ± 0.03 eV  (retro-[4+2] cycloaddition)
3. CC1=NN(C(=O)F)C(C)(Br)N1; Ea = 1.79 ± 0.03 eV, ΔE = -1.56 ± 0.03 eV
4. C=C1N=N[C@](O)(F)[C@](C)(Br)N1; Ea = 2.23 ± 0.03 eV, ΔE = 0.16 ± 0.03 eV
Start: CO/C(=C\Cl)CSC
1. C=C(CCl)OC.C=S; Ea = 1.82 ± 0.02 eV, ΔE = 0.99 ± 0.02 eV
2. C=C(OC)C(Cl)SC; Ea = 2.33 ± 0.02 eV, ΔE = -0.09 ± 0.02 eV  ([1,3] shift of a group)
3. CSCC(=O)C(C)Cl; Ea = 3.14 ± 0.03 eV, ΔE = -1.15 ± 0.02 eV  ([1,3] shift of a group)
4. CO.CSC=C=CCl; Ea = 3.24 ± 0.02 eV, ΔE = 1.28 ± 0.02 eV  (loss of methanol)
5. CO/C(Cl)=C\CSC; Ea = 4.24 ± 0.03 eV, ΔE = -0.03 ± 0.02 eV
Start: C/C(C=O)=N/O.O=C(S)CCS
1. C/C(=N/O)C(O)O/C(S)=C\CS; Ea = 1.53 ± 0.04 eV, ΔE = 0.30 ± 0.04 eV  (addition)
2. C[C@@](C=O)(N=O)[C@@](O)(S)CCS; Ea = 1.74 ± 0.04 eV, ΔE = 0.59 ± 0.04 eV  (addition)
3. C[C@@](C=O)(N=O)O[C@H](S)CCS; Ea = 2.66 ± 0.04 eV, ΔE = 1.03 ± 0.04 eV  (addition)
Start: CCCC(C)(CC)C(=O)Cl
1. C=C.CCC/C(C)=C(\O)Cl; Ea = 2.92 ± 0.03 eV, ΔE = 1.96 ± 0.03 eV  (loss of ethylene)
2. C=C.CCC/C(C)=C(/O)Cl; Ea = 2.93 ± 0.03 eV, ΔE = 1.96 ± 0.03 eV  (loss of ethylene)
Start: C=C1S[C@@H](C)[C@]1(Cl)Br
1. CC1SC(CBr)=C1Cl; Ea = 1.95 ± 0.09 eV, ΔE = -0.12 ± 0.02 eV  ([1,3] shift of a group)
2. Br.C=C1SC(C)=C1Cl; Ea = 2.17 ± 0.09 eV, ΔE = 0.70 ± 0.03 eV  (loss of hydrogen bromide)
3. C=CC(Cl)(Br)C(=C)S; Ea = 2.48 ± 0.09 eV, ΔE = 0.41 ± 0.02 eV
4. C=C1[C-](Br)C(C)[S+]1Cl; Ea = 2.57 ± 0.09 eV, ΔE = 2.24 ± 0.09 eV
5. C=CC(Cl)(Br)C(C)=S; Ea = 2.88 ± 0.09 eV, ΔE = 0.22 ± 0.02 eV
Start: CCC(=O)C(O)(Cl)C1=CNC1
1. CCC(=O)C(=O)C1=CNC1.Cl; Ea = 0.86 ± 0.03 eV, ΔE = 0.26 ± 0.03 eV  (loss of hydrogen chloride)
2. C=C(C=N)C(O)(Cl)C(=O)CC; Ea = 1.50 ± 0.03 eV, ΔE = -0.71 ± 0.03 eV  (ring opening)
3. C/C=C(\O)[C@@]1(Cl)O[C@@H]2NC[C@@H]21; Ea = 2.46 ± 0.04 eV, ΔE = 0.58 ± 0.03 eV
4. C/C=C(/O)C(O)(Cl)C1=CNC1; Ea = 3.30 ± 0.03 eV, ΔE = 0.70 ± 0.03 eV  ([1,3] hydrogen shift)
5. CC[C@@H]1O[C@H]2NC=C2[C@@]1(O)Cl; Ea = 3.45 ± 0.03 eV, ΔE = 0.68 ± 0.03 eV
Start: CCC/C=C\N.S=NCCS
1. CCCC(CN)S/N=C/CS; Ea = 0.64 ± 0.03 eV, ΔE = -1.67 ± 0.03 eV  (addition)
2. CCC[C@@H]1SN(CCS)[C@@H]1N; Ea = 0.94 ± 0.03 eV, ΔE = -1.42 ± 0.03 eV  ([2+2] cycloaddition)
Start: C[Si](C)(C)c1cnc[nH]1
1. C[Si](C)(C)C1C=NC=N1; Ea = 2.19 ± 0.03 eV, ΔE = 0.63 ± 0.03 eV  ([1,5] hydrogen shift)
2. C[Si](C)(C)C1=NCN=C1; Ea = 2.26 ± 0.03 eV, ΔE = 0.84 ± 0.03 eV  ([1,5] hydrogen shift)
3. C[Si]1(C)CC12C=NCN2; Ea = 3.65 ± 0.03 eV, ΔE = 2.23 ± 0.03 eV
4. C[Si](C)(C)C=C=NC=N; Ea = 4.16 ± 0.03 eV, ΔE = 1.62 ± 0.03 eV
5. C[SiH](C)CC1N=C[C]N1; Ea = 6.00 ± 0.03 eV, ΔE = 2.77 ± 0.03 eV
Start: NC(O)(O)/C(O)=C\O
1. N.O=C(O)/C(O)=C\O; Ea = 1.44 ± 0.02 eV, ΔE = -0.34 ± 0.02 eV  (loss of ammonia)
2. NC(=O)/C(O)=C\O.O; Ea = 1.46 ± 0.03 eV, ΔE = -0.48 ± 0.02 eV  (loss of water)
3. N=C(O)/C(O)=C\O.O; Ea = 2.07 ± 0.03 eV, ΔE = 0.26 ± 0.02 eV  (loss of water)
4. NC(=O)O.O/C=C/O; Ea = 2.75 ± 0.02 eV, ΔE = -0.11 ± 0.02 eV
5. NC(O)O.O=C=CO; Ea = 4.22 ± 0.03 eV, ΔE = 1.49 ± 0.02 eV
Start: C=C(C=S)CCC
1. CCCC1=CSC1; Ea = 1.51 ± 0.02 eV, ΔE = 0.20 ± 0.02 eV  (ring closure (ring of 4))
2. SC=C1CCCC1; Ea = 3.05 ± 0.03 eV, ΔE = -0.49 ± 0.02 eV
Start: CC1=C(Br)CO1.CSc1coso[nH]1
1. CS[C@@]1([C@]2(C)OC=C2Br)COSON1; Ea = 1.89 ± 0.04 eV, ΔE = -0.94 ± 0.04 eV  (addition)
2. C=C1OC[C@@]1(Br)[C@@]1(SC)COSON1; Ea = 1.90 ± 0.04 eV, ΔE = -1.11 ± 0.04 eV  (addition)